Calculated reactions, lowest barriers found (gas phase, electronic energies; reactants and products apart; closed-shell steps only)

BO.O=C(O)CC(=O)O

| product | barrier (eV) | reaction energy (eV) | kind |
|---|---|---|---|
| O=C(O)CC1(O)O[BH2-][OH+]1 | 0.81 ± 0.03 | +0.57 ± 0.03 | [2+2] cycloaddition |
| OBO[C@]1(O)C[C@@H](O)O1 | 1.55 ± 0.03 | -0.58 ± 0.03 |  |
| O=C(O)C(BO)C(=O)O.[H][H] | 1.93 ± 0.03 | +0.11 ± 0.03 |  |


C=CN(C)C.NCCC(=O)O

| product | barrier (eV) | reaction energy (eV) | kind |
|---|---|---|---|
| CN(C)CCOC(=O)CCN | 2.02 ± 0.03 | -0.32 ± 0.03 | addition |


CC(=O)O.O=[N+]([O-])O

| product | barrier (eV) | reaction energy (eV) | kind |
|---|---|---|---|
| O=C(O)CON(O)O | 2.77 ± 0.09 | +0.49 ± 0.03 | addition |
| O.O=C(O)C[N+](=O)[O-] | 3.00 ± 0.09 | -0.95 ± 0.02 |  |
| COC(=O)O.O=NO | 3.57 ± 0.09 | -1.10 ± 0.02 |  |


Br.C=CCCC(=O)O

| product | barrier (eV) | reaction energy (eV) | kind |
|---|---|---|---|
| C=CCCC(=O)Br.O | 1.14 ± 0.03 | +0.33 ± 0.03 |  |
| CC(Br)CCC(=O)O | 1.25 ± 0.02 | -1.08 ± 0.03 | addition |
| C=CCC.O=C(O)Br | 3.01 ± 0.02 | +0.39 ± 0.03 |  |